Calculated relative energies of isomers, kcal/mol (electronic energies, gas phase; best shapes found; machine-learned potential)

SS/N=C1\NNSN1S  0
SC12N=[SH]SN1SNN2  23 ± 2
S=NC1(S)NNSN1S  33 ± 2
S=[NH+]C1([S-])NNSN1S  39 ± 2
[S-]N1SNNC1(S)N=[SH+]  46 ± 2

CC(C)N(O)C1=[S+][BH2-]1  0
CC(C)N(O)C1BS1  2 ± 1
CC(C)N1[S+]=C1[BH2-]O  4 ± 1
BS/C=[N+](/[O-])C(C)C  7 ± 1
BCC(C)N(O)C=S  12 ± 1

CC(C)OC([SiH3])=S  0
CC(O)CC([SiH3])=S  6 ± 1
C[C@@H]1C[C@@]([SiH3])(S)O1  16 ± 1

CC(C)[C@@H]1CN[C@@H](C)C(=N)C1  0
CC1=C(N)CC(C(C)C)CN1  1 ± 1
CC(C)[C@@H](C)CN[C@@H](C)C#N  4 ± 1
C/C=C(\N)CC(C=N)C(C)C  13 ± 1
CC(C)[C@@H]1CN2[C@@H](C)[C@]2(N)C1  16 ± 1
C=NC(C)C(=N)CCC(C)C  16 ± 1